Isomers, calculated energies in kcal/mol (gas phase, electronic energies; best shapes found; ±0.6 kcal/mol)

isomer,energy
C[BH-]1CO[N+]1=C(C)C,0
CB1CONC1(C)C,4
C[B-]12CO[NH2+]C1(C)C2,30
C=BC(C)(C)NOC,49